Loss of carbon monoxide: 6 computed examples (gas phase, no zero-point energy; products apart; closed-shell steps only; machine-learned potential)

reaction energy, barrier in kcal/mol
O=C1OC(F)[SiH2]1>>FC1O[SiH2]1.[C-]#[O+]  +3 ± 1  28 ± 1
O=C1NC(Cl)C1=O>>N=CC(=O)Cl.[C-]#[O+]  +1 ± 1  36 ± 1
COC1=C=CO[C]1>>C#CC(C)=O.[C-]#[O+]  -92 ± 2  73 ± 2
O=C1OC(F)[SiH2]1>>O=C[SiH2]F.[C-]#[O+]  -36 ± 1  26 ± 1
CPCC(=C=O)CBr>>CP/C=C\CBr.[C-]#[O+]  +1 ± 1  76 ± 1
O=C(Br)C(=O)C(F)CO>>O=C(Br)C(F)CO.[C-]#[O+]  -3 ± 1  30 ± 1